Calculated reactions, lowest barriers found (electronic energies, gas phase; closed-shell steps only)

CC1(NO)NO1
  C/C(=[NH+]/O)O[NH-]   barrier 42.1 ± 0.5 kcal/mol, energy change 33.6 ± 0.4 kcal/mol
  C/C(=N\O)NO   barrier 45.9 ± 0.4 kcal/mol, energy change -15.4 ± 0.4 kcal/mol
  C/C(NO)=[NH+]\[O-]   barrier 54.6 ± 2.1 kcal/mol, energy change -2.0 ± 0.4 kcal/mol